Calculated barriers (electronic energies, gas phase; closed-shell steps only; from a machine-learned potential)

**CC(C)[C@@H]1CC[C@H](S)CC1**
1. CC(C)C1CC=CCC1.S; activation energy 70.2 ± 0.8 kcal/mol  (loss of hydrogen sulfide)
2. CCC(CCC=S)C(C)C; activation energy 77.9 ± 0.7 kcal/mol

**COC1(C(=O)C=O)CC1**
1. COC1([C]O)CC1.[C-]#[O+]; activation energy 57.9 ± 0.4 kcal/mol  (loss of carbon monoxide)
2. COC1(C=O)CC1.[C-]#[O+]; activation energy 61.4 ± 0.4 kcal/mol  (loss of carbon monoxide)
3. O=C1C(O)COC12CC2; activation energy 72.1 ± 2.0 kcal/mol

**C=C1NN=CC1=O**
1. C=C1N=[NH+]C=C1[O-]; activation energy 61.1 ± 0.5 kcal/mol  ([1,2] hydrogen shift)
2. C=C/N=N\C=C=O; activation energy 77.4 ± 2.1 kcal/mol
3. O=C1C=NN2CC12; activation energy 77.4 ± 2.1 kcal/mol
4. C=C1N[NH+]=C=C1[O-]; activation energy 83.6 ± 0.5 kcal/mol  ([1,2] hydrogen shift)

**FC(F)C1CCCCC1**
1. F.FC=C1CCCCC1; activation energy 68.7 ± 0.6 kcal/mol  (loss of hydrogen fluoride)
2. F[C@H]1CCCCC[C@H]1F; activation energy 98.7 ± 0.6 kcal/mol